Calculated reactions, lowest barriers found (electronic energies, gas phase; products apart; ±0.6 kcal/mol)

Reactions of C=NC(=O)CC(=O)O

| product | barrier (kcal/mol) | reaction energy (kcal/mol) |
|---|---|---|
| C=NC(=C)O.O=C=O | 30 | 7 |
| C=C(O)OCN=C=O | 34 | 18 |
| O=C1CC(=O)OCN1 | 40 | -14 |
| O=C1C=C(O)OCN1 | 59 | 0 |
| C=N/C(O)=C\C(=O)O | 61 | 9 |
| C=NC(=O)C=C(O)O | 66 | 6 |